Easiest reactions found, calculated (gas phase, electronic energies; reactants and products apart)

{"reactant": "NC[C@H]1CC[C@@H]1C(N)=O", "reactions_kj_mol": [{"product": "N=C(O)[C@H]1CC[C@@H]1CN", "reaction_energy": 63, "barrier": 208, "error": 3, "type": "[1,3] hydrogen shift"}, {"product": "C=CC(N)=O.C=CCN", "reaction_energy": 113, "barrier": 277, "error": 9, "type": "retro-[2+2] cycloaddition"}, {"product": "NCC1CC/C1=C(\\N)O", "reaction_energy": 122, "barrier": 310, "error": 3, "type": "[1,3] hydrogen shift"}, {"product": "N.NCC1CCC1=C=O", "reaction_energy": 188, "barrier": 347, "error": 3, "type": "loss of ammonia"}, {"product": "N=C=O.NCC1CCC1", "reaction_energy": 94, "barrier": 385, "error": 3, "type": "loss of isocyanic acid"}, {"product": "C=N.NC(=O)C1CCC1", "reaction_energy": 116, "barrier": 460, "error": 3}]}


{"reactant": "CC1(C)CCC2CN21", "reactions_kj_mol": [{"product": "CC1=NC(C)(C)CC1", "reaction_energy": -121, "barrier": 216, "error": 9}, {"product": "CC1(C)CCC2[CH-][NH+]21", "reaction_energy": 205, "barrier": 277, "error": 2, "type": "[1,2] hydrogen shift"}, {"product": "CC(C)=CCC1CN1", "reaction_energy": 42, "barrier": 406, "error": 2}]}


{"reactant": "C=C=CC1CN1.N=C/C(Br)=C/S", "reactions_kj_mol": [{"product": "C=C(C[C@H]1CN1)[C@](Br)(C=N)C=S", "reaction_energy": -122, "barrier": 119, "error": 4, "type": "addition"}, {"product": "N=C[C@](Br)(C=S)C/C=C/[C@H]1CN1", "reaction_energy": -128, "barrier": 120, "error": 4, "type": "addition"}]}


{"reactant": "S=N[C@H]1C[C@@H]1Cl", "reactions_kj_mol": [{"product": "ClC1CC=NS1", "reaction_energy": -183, "barrier": 75, "error": 9, "type": "[1,3] shift of a group"}, {"product": "ClC1C=NSC1", "reaction_energy": -180, "barrier": 146, "error": 9, "type": "[1,3] shift of a group"}, {"product": "S/N=C1/CC1Cl", "reaction_energy": -4, "barrier": 245, "error": 9, "type": "[1,3] hydrogen shift"}]}